Isomers by computed energy, kcal/mol (gas phase, no zero-point energy; best shapes found; from a machine-learned potential, ±0.5 kcal/mol)

NC/C=C/O[SiH2]F  0
NC/C(F)=C/[SiH2]O  32
NC[C@H](F)[C@@H]1O[SiH2]1  66
NCC(F)C(=O)[SiH3]  70

C=[NH+]/N=C(\[O-])Cl  0
C=[NH+]/N=C(/[O-])Cl  2
O=C(Cl)N1CN1  12
OC1(Cl)N2[CH-][NH+]21  90

C=[N+](CC(=O)OC)[B-](F)(F)F  0
C=[N+]1CC(F)(OC)O[B-]1(F)F  19
C=[N+](C(=O)COC)[B-](F)(F)F  20

CC1=CSCC(S)C1  0
C[C@]12CSC[C@H](C1)S2  4
C=C(S)C/C(C)=C\S  20
CS/C=C(/C)CC=S  21
C=CCC(C)(S)C=S  23